Computed reactant, transition state and product (electronic energies, gas phase; machine-learned potential, ±0.8 kcal/mol)

CCCC(O)CC(=O)N=[N+]=[N-] → CCCC(O)Cc1nnno1 (ring closure (ring of 5))

Reactant (Å):
C -0.930 0.383 1.338
C -0.281 0.722 -0.001
O 0.768 1.661 0.161
C 0.174 -0.525 -0.753
C 0.015 -0.255 2.316
O 1.219 -0.134 2.308
N -0.679 -1.013 3.297
N 0.101 -1.501 4.149
N 0.718 -1.978 4.954
C 0.785 -0.225 -2.117
C -0.191 0.423 -3.090
H -1.794 -0.266 1.208
H -1.285 1.303 1.809
H -1.035 1.239 -0.595
H 1.394 1.268 0.779
H -0.690 -1.186 -0.877
H 0.902 -1.060 -0.138
H 1.651 0.424 -1.981
H 1.152 -1.159 -2.543
H -1.091 -0.185 -3.203
H -0.494 1.414 -2.754
H 0.259 0.537 -4.075

Transition state (Å), 18 kcal/mol above it:
C -1.027 0.614 1.351
C -0.255 0.789 0.038
O 0.878 1.617 0.214
C 0.101 -0.548 -0.600
C -0.267 -0.204 2.348
O 0.929 0.054 2.638
N -0.903 -1.245 2.932
N 0.048 -1.750 3.745
N 1.136 -1.341 3.862
C 0.807 -0.413 -1.946
C -0.051 0.249 -3.016
H -1.986 0.132 1.179
H -1.198 1.598 1.788
H -0.910 1.346 -0.632
H 1.433 1.220 0.892
H -0.817 -1.131 -0.720
H 0.741 -1.106 0.090
H 1.725 0.158 -1.808
H 1.099 -1.408 -2.282
H -1.001 -0.274 -3.136
H -0.267 1.289 -2.771
H 0.457 0.241 -3.979

Product (Å), at +14 kcal/mol:
C -1.036 0.680 1.357
C -0.238 0.808 0.051
O 0.926 1.595 0.237
C 0.073 -0.547 -0.570
C -0.391 -0.219 2.345
O 0.851 0.024 2.745
N -0.894 -1.288 2.882
N 0.115 -1.762 3.695
N 1.135 -1.052 3.652
C 0.797 -0.459 -1.908
C -0.039 0.189 -3.004
H -2.026 0.277 1.158
H -1.139 1.671 1.795
H -0.858 1.390 -0.630
H 1.535 1.114 0.803
H -0.865 -1.097 -0.692
H 0.680 -1.124 0.135
H 1.725 0.096 -1.778
H 1.073 -1.469 -2.214
H -0.991 -0.329 -3.126
H -0.249 1.235 -2.785
H 0.483 0.156 -3.960

Bond lengths, start to saddle to product (Å; atoms in order): O6–N9 3.26, 1.87, 1.44


CC(=O)C1C[NH+]1C(C)(C)C → C=[N+](/C=C(/C)O)C(C)(C)C

Reactant (Å):
C -0.460 0.610 -1.550
N -0.513 -0.141 -0.287
C 0.765 -0.043 -1.008
C 1.143 -1.380 -1.623
C 2.504 -1.508 -2.210
O 0.297 -2.245 -1.613
H -0.974 0.131 -2.370
H -0.563 1.677 -1.449
H -0.874 -1.092 -0.423
H 1.519 0.575 -0.546
H 2.708 -0.670 -2.876
H 2.592 -2.448 -2.743
H 3.245 -1.469 -1.408
C -0.051 -0.456 2.065
C -0.797 0.433 1.083
C -0.331 1.875 1.166
C -2.304 0.329 1.259
H -0.271 -0.131 3.079
H -0.359 -1.497 1.971
H 1.028 -0.392 1.919
H -0.912 2.533 0.523
H -0.479 2.211 2.189
H 0.729 1.988 0.943
H -2.578 0.719 2.237
H -2.831 0.911 0.503
H -2.637 -0.707 1.206

Transition state (Å), 40 kcal/mol above it:
C -1.000 0.633 -1.491
N -0.564 -0.004 -0.396
C 0.759 -0.074 -0.998
C 1.225 -1.322 -1.351
C 2.578 -1.583 -1.885
O 0.464 -2.376 -1.206
H -1.084 0.077 -2.414
H -1.351 1.662 -1.461
H -0.381 -2.099 -0.807
H 1.370 0.811 -1.061
H 3.112 -0.658 -2.074
H 2.503 -2.167 -2.801
H 3.129 -2.182 -1.158
C -0.027 -0.397 1.923
C -0.774 0.536 0.986
C -0.250 1.962 1.105
C -2.274 0.480 1.232
H -0.185 -0.078 2.951
H -0.389 -1.421 1.829
H 1.046 -0.380 1.730
H -0.779 2.654 0.451
H -0.401 2.306 2.126
H 0.819 2.015 0.896
H -2.488 0.848 2.234
H -2.819 1.109 0.527
H -2.647 -0.540 1.152

Product (Å), at +6 kcal/mol:
C -1.478 -0.023 -1.320
N -0.512 0.184 -0.505
C 0.836 -0.073 -0.934
C 1.249 -1.281 -1.354
C 2.640 -1.516 -1.822
O 0.505 -2.399 -1.401
H -1.245 -0.346 -2.324
H -2.499 0.125 -1.003
H -0.345 -2.298 -0.963
H 1.512 0.759 -0.859
H 3.231 -0.606 -1.778
H 2.616 -1.880 -2.848
H 3.104 -2.285 -1.207
C -0.144 -0.359 1.850
C -0.715 0.698 0.913
C 0.047 2.015 1.024
C -2.190 0.923 1.188
H -0.252 -0.004 2.873
H -0.687 -1.300 1.762
H 0.912 -0.535 1.661
H -0.289 2.731 0.276
H -0.150 2.435 2.007
H 1.123 1.878 0.937
H -2.280 1.285 2.209
H -2.624 1.680 0.535
H -2.771 0.002 1.121

Bond lengths, start to saddle to product (Å; atoms in order): C1–C3 1.49, 1.96, 2.35; N2–H9 1.03, 2.14, 2.53; O6–H9 2.03, 0.97, 0.96


C#CN(O)C1OC(=N)OCS1 → C#CN1O[C@]2(N)OCS[C@H]1O2

Reactant (Å):
C -1.323 -0.142 -3.496
C -1.302 -0.115 -2.293
N -1.273 -0.150 -0.935
O -1.491 1.148 -0.399
C -0.051 -0.721 -0.402
O -0.198 -0.918 0.982
C 0.030 0.128 1.828
N -0.897 0.553 2.561
O 1.307 0.563 1.861
C 2.150 0.023 0.848
S 1.440 0.284 -0.778
H -1.362 -0.165 -4.556
H -2.020 0.967 0.389
H 0.041 -1.710 -0.841
H -0.540 1.266 3.189
H 2.320 -1.035 1.032
H 3.084 0.572 0.902

Transition state (Å), 34 kcal/mol above it:
C -1.392 0.083 -3.475
C -1.317 -0.015 -2.275
N -1.247 -0.170 -0.930
O -1.444 0.990 -0.180
C -0.056 -0.818 -0.508
O -0.164 -0.965 0.915
C 0.043 0.133 1.629
N -0.978 0.662 2.244
O 1.262 0.550 1.780
C 2.179 -0.053 0.809
S 1.525 0.130 -0.842
H -1.492 0.168 -4.528
H -1.674 0.740 1.411
H 0.021 -1.816 -0.922
H -0.775 1.501 2.765
H 2.327 -1.089 1.096
H 3.096 0.516 0.900

Product (Å), at -8 kcal/mol:
C -1.082 0.791 -3.307
C -1.053 0.320 -2.198
N -1.111 -0.286 -0.990
O -1.122 0.701 0.080
C 0.009 -1.147 -0.612
O -0.149 -1.198 0.771
C -0.334 0.153 1.138
N -0.979 0.266 2.374
O 0.889 0.819 1.227
C 1.974 0.102 0.675
S 1.663 -0.448 -1.024
H -1.088 1.214 -4.279
H -1.981 0.309 2.267
H -0.115 -2.128 -1.054
H -0.628 1.059 2.888
H 2.201 -0.763 1.292
H 2.819 0.782 0.643

Changing bonds at start, saddle and product (Å; atoms numbered as listed): O4–H13 0.97, 1.63, 2.38; O4–C7 2.88, 2.49, 1.43; N8–H13 2.48, 1.09, 1.01